Computed activation energies (gas phase, no zero-point energy; relative to separate molecules; closed-shell steps only; machine-learned potential)

product, barrier (kJ/mol)

Reactions of CCC1(F)NC(F)=C1C
CC/C(F)=C(/C)C(=N)F	105 ± 3
CC/C(F)=C(\C)C(=N)F	134 ± 3
C[C@]12CC[C@@]1(F)N[C@@H]2F	287 ± 9
CC[C@]1(F)N=C(F)[C@@H]1C	330 ± 3
Reactions of CSC(=O)C=S.N=CC1(O)N=N1
CS/C(O)=C/SOC1(C=N)N=N1	111 ± 4
CSC(O)(C=S)OC1(C=N)N=N1	144 ± 4
CS.N=CC1(OC(=O)C=S)N=N1	182 ± 4
Reactions of C=COCNC.CCC(S)CN
CC[C@H](S)CN[C@H](C)OCNC	252 ± 4
Reactions of NCC/C(O)=N/C(=O)Cl
NCCC(=O)/N=C(\O)Cl	30 ± 3
C=C(O)NC(=O)Cl.C=N	184 ± 3
NC/C=C(/O)NC(=O)Cl	290 ± 3
Reactions of BrC1=C=CCN2OC12
O=CN1CC1C#CBr	100 ± 2
[O-][N+]1=CC(Br)=C=CC1	150 ± 9
C#C[C@]1(Br)O[C@@H]1N=C	182 ± 9
C#C/C(Br)=C/ON=C	193 ± 2
OC1N=CC=C=C1Br	210 ± 2
Reactions of C=C=C(C)C(=O)/C=N/O
C=C=C(C)C(=O)C#N.O	257 ± 3
Reactions of C=C(Cc1ccccc1)C1CO1
C=C(CC=O)Cc1ccccc1	220 ± 9
C=C(Cc1ccccc1)C(C)=O	266 ± 9
C/C(=C\C=O)Cc1ccccc1	275 ± 9
Reactions of C=CCC(=C)C1CO1
C=CCC(=C)CC=O	217 ± 8
C=C1C[C@H]2C[C@@H]1CO2	252 ± 9
C=CCC(=C)C(C)=O	262 ± 9
C1C[C@]2([C@H]3CO3)C[C@H]12	269 ± 8
C=CC/C(C)=C/C=O	272 ± 8
C#C.C=C(C)C1CO1	293 ± 1
C#CC1CO1.C=CC	301 ± 1
C1CCC(=C2CO2)C1	306 ± 8
Reactions of C=C(OC(F)(F)F)C1CO1
C=C(OC(F)(F)F)C(C)=O	268 ± 9
C/C(=C\C=O)OC(F)(F)F	277 ± 9
C=C(F)C1CO1.O=C(F)F	308 ± 3
C=C=C1CO1.OC(F)(F)F	361 ± 3
O=C(CC(F)(F)F)C1CO1	370 ± 3
Reactions of C=C(OC)C1CO1
C=C(CC=O)OC	221 ± 8
COC1=CCOC1	238 ± 8
C=[O+][CH-]C(=C)OC	243 ± 1
CO/C(C)=C/C=O	267 ± 8
C=C(OC)C(C)=O	275 ± 9
CO[C@]12C[C@H]1CO2	320 ± 8
Reactions of C=C(C1CO1)[Si](C)(C)C
C=C=CCO[Si](C)(C)C	197 ± 3
C/C(=C\C=O)[Si](C)(C)C	227 ± 9
C=C(C(C)=O)[Si](C)(C)C	268 ± 9
C=C1CC1O[Si](C)(C)C	294 ± 3
C=C=COC[Si](C)(C)C	377 ± 3
Reactions of C=C(c1ccc(C)cc1)C1CO1
C=C(CC=O)c1ccc(C)cc1	217 ± 9
C=C(C(C)=O)c1ccc(C)cc1	262 ± 9